Calculated reactions and barriers (gas phase, electronic energies; products apart; ±0.8 kcal/mol)

C=C([SH:1])[N:2](C)OC(N)/C=N\C → C=C([S-:1])[NH+:2](C)OC(N)/C=N\C ([1,3] hydrogen shift): broken S1-H3; formed N2-H3; Ea = 29.5 kcal/mol; reaction energy +11.0 kcal/mol

C/N=C\[CH:4](N)[O:3][N:2](C)C(S)=[CH2:1] → C/N=C\[C:4](N)=[O:3].C/[N:2]=C(/S)[CH3:1] (fragmentation): broken N2-O3, C4-H5; formed C1-H5; Ea = 34.7 kcal/mol; reaction energy -48.5 kcal/mol

C=C(S)N(C)[O:1][CH:2](/C=N\C)[NH2:3] → C/N=C\[CH:2]=[NH:3].C=C(S)N(C)[OH:1] (fragmentation): broken O1-C2, N3-H4; formed O1-H4; Ea = 52.8 kcal/mol; reaction energy +16.8 kcal/mol

CN(O[CH:3](N)/C=[N:4]\C)[C:2](S)=[CH2:1] → CN1O[C:3](N)=C[N:4](C)[CH2:1][CH:2]1S (rearrangement): broken C3-H5; formed C1-N4, C2-H5; Ea = 64.1 kcal/mol; reaction energy -11.2 kcal/mol